Computed reactions, easiest found (gas phase, no zero-point energy; relative to separate molecules; closed-shell steps only; from a machine-learned potential, ±0.7 kcal/mol)

Reactions of Cc1c(C#N)ncn1C

| product | barrier (kcal/mol) | reaction energy (kcal/mol) |
|---|---|---|
| CC1=NC(C)N=C1C#N | 62.5 | 11.7 |
| CC1(C)N=CN=C1C#N | 67.7 | 15.6 |
| C=c1c(=C=N)ncn1C | 70.5 | 44.4 |
| [C-]#[N+]/C(C#N)=C(/C)NC | 84.7 | 39.4 |
| C#[N+][C-](C#N)/C(C)=N\C | 91.8 | 71.6 |

Reactions of C=C1CC1Br.CC1=CNC1

| product | barrier (kcal/mol) | reaction energy (kcal/mol) |
|---|---|---|
| C[C@]1([C@@]2(C)C[C@@H]2Br)C=NC1 | 24.8 | -45.6 |

Reactions of C=C1C=NC1C.CCN1CC1=N

| product | barrier (kcal/mol) | reaction energy (kcal/mol) |
|---|---|---|
| CCN1C/C1=N/C[C@H]1C=N[C@H]1C | 50.0 | -17.6 |
| CCN1C[C@]12NCC1=CN2[C@@H]1C | 51.5 | 34.6 |
| CCN1C[C@]1(N)C[C@]12[C]N1[C@H]2C | 68.8 | 27.7 |